Easiest calculated reactions found for O=C1C=C(F)C(=O)O1, by partner (gas phase, electronic energies; relative to separate molecules; from a machine-learned potential, ±0.7 kcal/mol)

| partner | products | barrier (kcal/mol) | reaction energy (kcal/mol) |
|---|---|---|---|
| diazomethane | O=C1OC(=O)[C@@]2(F)CN=N[C@@H]12 | 8.8 | -30.3 |
| hydrogen bromide | O=C1OC(O)(Br)C=C1F | 23.5 | +0.5 |
| hydrogen chloride | O=C1OC(O)(Cl)C=C1F | 29.0 | +1.7 |
| dimethylamine | CN(C)C(=O)/C=C(/F)C(=O)O | 10.3 | -19.0 |
| phenol | O=C1OC(=O)[C@@]2(F)[C@H]3C=C[C@](O)(C=C3)[C@@H]12 | 24.4 | -2.8 |
| hydroxylamine | O=C(/C=C(/F)C(=O)O)NO | 17.9 | -15.4 |